Lowest calculated barriers found (gas phase, electronic energies; relative to separate molecules; products apart, ions in contact)

Reactions of C#COC=S.FCCC1=CN1
  C#COC([S-])[NH+]1C=C1CCF   barrier -0.6 ± 0.8 kcal/mol   ΔE -9.8 ± 0.8 kcal/mol
  C#COCSC1(CCF)C=N1   barrier 4.8 ± 0.8 kcal/mol   ΔE -48.9 ± 0.8 kcal/mol
Reactions of C=CC(F)N=O.NC1(F)CN1
  N[C@]1(F)CN1C[C@@H]1[C@@H](F)N1O   barrier 30.8 ± 0.8 kcal/mol   ΔE -12.7 ± 0.8 kcal/mol
  C[C@H](N[C@]1(F)CN1)[C@H](F)N=O   barrier 61.3 ± 0.8 kcal/mol   ΔE -18.5 ± 0.8 kcal/mol
Reactions of CN1CNNC2(F)CCCN12
  CN1CNN=C2CCCN21.F   barrier 23.1 ± 0.8 kcal/mol   ΔE 1.7 ± 0.8 kcal/mol
  C=NNC1(F)CCCN1NC   barrier 58.7 ± 0.8 kcal/mol   ΔE 8.0 ± 0.8 kcal/mol
  CN1CN/N=C(/F)CCCN1   barrier 72.2 ± 0.8 kcal/mol   ΔE 14.6 ± 0.8 kcal/mol
  C=NCNNC1(F)CCCN1   barrier 73.2 ± 0.8 kcal/mol   ΔE -8.9 ± 0.8 kcal/mol
  CN1CNNC2=CCC[NH+]21.[F-]   barrier 81.6 ± 0.8 kcal/mol   ΔE 61.1 ± 0.8 kcal/mol
Reactions of CCN(O)C(C)=C=N
  CC/[N+]([O-])=C(\C)C=N   barrier 30.8 ± 0.6 kcal/mol   ΔE -18.2 ± 0.6 kcal/mol
  CC/N=C(\C)C#N.O   barrier 43.1 ± 2.1 kcal/mol   ΔE -49.0 ± 0.6 kcal/mol
  C/C=N\C(C)=C=N.O   barrier 52.2 ± 0.6 kcal/mol   ΔE -24.6 ± 0.6 kcal/mol
Reactions of C=C(C)PCBr.C=C(P)/N=N\Cl
  C=C(P)/N=N\P(CBr)C(=C)C.Cl   barrier 25.7 ± 0.9 kcal/mol   ΔE -17.2 ± 0.8 kcal/mol
Reactions of BC#CC1CN1.C1=NPCC1
  [BH2-]1C(C2CCP=N2)=CC2C[NH+]12   barrier 17.9 ± 0.8 kcal/mol   ΔE -56.0 ± 0.8 kcal/mol
  BC(=C=C1CN1)C1CCPN1   barrier 35.9 ± 0.8 kcal/mol   ΔE -6.0 ± 0.8 kcal/mol